Computed reactions, easiest found (electronic energies, gas phase; reactants and products apart; closed-shell steps only; ±0.8 kcal/mol)

Reactions of CC(C)C(Br)CC(F)(F)F

| product | barrier (kcal/mol) | reaction energy (kcal/mol) |
|---|---|---|
| Br.CC(C)/C=C/C(F)(F)F | 54 | 21 |
| Br.CC(C)=CCC(F)(F)F | 55 | 17 |
| CC(C)(Br)CCC(F)(F)F | 58 | -5 |
| CC(C)C(Br)C=C(F)F.F | 72 | 30 |
| CC(C)CC(Br)C(F)(F)F | 78 | 2 |
| CC(C)C(Br)C(F)(F)CF | 112 | 15 |

Reactions of N#CC1(F)CSSCN1C=N

| product | barrier (kcal/mol) | reaction energy (kcal/mol) |
|---|---|---|
| F.N#CC1=CSSCN1C=N | 54 | 3 |
| N=C1N=CN2CSSCC12F | 61 | -10 |
| C#N.N#CC1(F)CSSCN1 | 74 | 12 |
| C=NC(F)(C#N)CSSC=N | 75 | 18 |
| N#C/C(F)=C\SSC/N=C\N | 76 | 15 |
| N#CC1(F)CSSCN1.[C-]#[NH+] | 77 | 27 |
| N#CC(F)(C=S)N(C=N)CS | 79 | 27 |
| FC1=C=NN/C=N\CSSC1 | 82 | 62 |
| N=C=C(F)CSS/C=N\C=N | 90 | 41 |
| N=C1C(=N)C2(F)CSSCN12 | 99 | 7 |

Reactions of C=[N+](C)[O-].CC(Br)C(C)(C)C

| product | barrier (kcal/mol) | reaction energy (kcal/mol) |
|---|---|---|
| CC(ON(C)CBr)C(C)(C)C | 33 | -17 |
| CN(O)CCC(Br)C(C)(C)C | 46 | -21 |

Reactions of C[Si](Cl)(CP)CCO

| product | barrier (kcal/mol) | reaction energy (kcal/mol) |
|---|---|---|
| C=C.C[Si](O)(Cl)CP | 43 | -11 |
| C=C[Si](C)(Cl)CP.O | 65 | 13 |
| C=P.C[SiH](Cl)CCO | 66 | 37 |
| C/[Si](Cl)=C\CO.CP | 98 | 57 |

Reactions of FCC(Br)Cc1ccc(F)cc1

| product | barrier (kcal/mol) | reaction energy (kcal/mol) |
|---|---|---|
| Br.F/C=C/Cc1ccc(F)cc1 | 61 | 22 |
| Br.F/C=C\Cc1ccc(F)cc1 | 62 | 21 |
| C=C(Br)Cc1ccc(F)cc1.F | 67 | 13 |
| C=C1C=CC(F)=CC1.F/C=C/Br | 83 | 61 |
| FC[C@]1(Br)C[C@@]12C=C[C@H](F)C=C2 | 94 | 43 |
| FC1=C[C@H]2C(=CC1)C[C@@H](Br)[C@@H]2F | 101 | 16 |
| FCC(Br)CC1=CCC(F)=C=C1 | 108 | 75 |

Reactions of Cc1ccc(CCBr)cc1.Cl

| product | barrier (kcal/mol) | reaction energy (kcal/mol) |
|---|---|---|
| CC1=CC=C(CCBr)C(Cl)C1 | 44 | 13 |
| CC1=CCC(Cl)(CCBr)C=C1 | 44 | 15 |
| CC1=C[C@H](Cl)[C@@H](CCBr)C=C1 | 48 | 15 |
| C[C@H]1C=CC(CCBr)=C[C@@H]1Cl | 49 | 17 |

Reactions of C=P.CC(Br)N(C)C

| product | barrier (kcal/mol) | reaction energy (kcal/mol) |
|---|---|---|
| CPC(C)(Br)N(C)C | 46 | -25 |
| CPCC(Br)N(C)C | 70 | -28 |

Reactions of CC(P)(Cl)CN.NC(=O)O

| product | barrier (kcal/mol) | reaction energy (kcal/mol) |
|---|---|---|
| C[C@](Cl)(CN)PO[C@H](N)O | 55 | 1 |
| CC(Cl)(CN)PN.O=CO | 66 | 5 |